Easiest reactions found, calculated (gas phase, no zero-point energy; products apart)

From C[C@H](C(=O)CS)[C@@](C)(N)Cl
→ CC(=N)C(C)C(=O)CS.Cl: barrier 0.93 ± 0.03 eV; reaction energy 0.70 ± 0.03 eV
→ C/C=C(\O)CS.CC(=N)Cl: barrier 2.23 ± 0.03 eV; reaction energy 1.17 ± 0.03 eV
→ C[C@H](/C(O)=C\S)[C@@](C)(N)Cl: barrier 2.80 ± 0.03 eV; reaction energy 0.44 ± 0.03 eV
→ C/C(N)=C(/C)C(=O)CS.Cl: barrier 2.87 ± 0.03 eV; reaction energy 0.63 ± 0.03 eV
→ CCC(C)(N)Cl.O=C1CS1: barrier 3.25 ± 0.03 eV; reaction energy 1.15 ± 0.03 eV
→ C=S.C[C@H](C=O)[C@@](C)(N)Cl: barrier 3.29 ± 0.09 eV; reaction energy 1.41 ± 0.03 eV